Computed barriers and reaction energies (gas phase, no zero-point energy; reactants and products apart; closed-shell steps only; ±0.6 kcal/mol)

reactant: C=C[NH:1][C@:2]1(C)[C@@H](C)[N:3]1C
product: C=C/[N:1]=[C:2](\C)C(C)[NH:3]C
bonds: broken N1–H4, C2–N3; formed N3–H4
barrier: 52.8 kcal/mol
reaction energy: -12.8 kcal/mol

reactant: C=CN[C@:1]1([CH3:2])[C@@H](C)[N:3]1C
product: C=CN[C:1](C(C)[NH:3]C)=[CH2:2]
bonds: broken C1–N3, C2–H4; formed N3–H4
barrier: 55.8 kcal/mol
reaction energy: -10.7 kcal/mol

reactant: C[C@H]1N(C)[C@]1(C)[NH:2]C=[CH2:1]
product: C[C@H]1N(C)[C@]1(C)/[N:2]=C/[CH3:1]
bonds: broken N2–H3; formed C1–H3
barrier: 64.4 kcal/mol
reaction energy: -4.6 kcal/mol

reactant: CC(C)[CH:1](N)[F:2].CC(S)S[CH2:3]O
product: CC(C)[C@H:1](N)[C@@H:3](O)S[C@@H](C)S.[FH:2]
bonds: broken C1–F2, C3–H4; formed C1–C3, F2–H4
barrier: 56.8 kcal/mol
reaction energy: -2.9 kcal/mol

reactant: C/C=C/[N:1]=[C:2]1\CCN(C)[CH:3]1[OH:4]
product: C/C=C/[NH:1][C:2]CCN(C)[CH:3]=[O:4]
bonds: broken C2–C3, O4–H5; formed N1–H5
barrier: 53.0 kcal/mol
reaction energy: 29.5 kcal/mol

reactant: CN1C[CH2:2]/C(=N\C=[CH:1]\C)C1O
product: CN1C[CH:2]=C(/N=C/[CH2:1]C)C1O
bonds: broken C2–H3; formed C1–H3
barrier: 70.0 kcal/mol
reaction energy: 1.4 kcal/mol

reactant: S=C[C@@:1]12CO[C@@H:2]1NN2
product: [S-]/C=[C:1]1/CO[CH:2]=[NH+]N1
bonds: broken C1–C2
barrier: 13.8 kcal/mol
reaction energy: -12.7 kcal/mol

reactant: S=C[C@@:1]12CO[C@@H:2]1NN2
product: [S-]/C=[C:1]1\CO[CH:2]=[NH+]N1
bonds: broken C1–C2
barrier: 16.9 kcal/mol
reaction energy: -2.8 kcal/mol

reactant: S=C[C@:1]12NN[C@H:4]1[O:3][CH2:2]2
product: S=C[C:1]1=[CH:4]NN1.[CH2:2]=[O:3]
bonds: broken C1–C2, O3–C4
barrier: 42.7 kcal/mol
reaction energy: 8.2 kcal/mol

reactant: S=C[C@@]12C[O:1][C@@H:2]1[NH:3]N2
product: S=CC1(C[OH:1])N[N:3]=[CH:2]1
bonds: broken O1–C2, N3–H4; formed O1–H4
barrier: 58.5 kcal/mol
reaction energy: -13.3 kcal/mol